Computed reactions, easiest found (electronic energies, gas phase; closed-shell steps only; from a machine-learned potential, ±0.6 kcal/mol)

{
  "reactant": "CC(C)(/C=C/N)/C=C/N",
  "reactions_kcal_mol": [
    {
      "product": "CC(C)(/C=C/N)CC=N",
      "reaction_energy": -1.9,
      "barrier": 67.5,
      "type": "[1,3] hydrogen shift"
    }
  ]
}